Calculated reaction energies (gas phase, no zero-point energy; products apart; closed-shell steps only; from a machine-learned potential)

reactant: NP[C@H]1NCN1[C@H](CBr)[SiH2]O
product: N[PH]1=CNCN1C(CBr)[SiH2]O
reaction energy: 1.0 ± 0.8 kcal/mol

reactant: NP[C@H]1NCN1[C@H](CBr)[SiH2]O
product: NCN(/C=P/N)C(CBr)[SiH2]O
reaction energy: -16.5 ± 0.8 kcal/mol

reactant: NP[C@H]1NCN1[C@H](CBr)[SiH2]O
product: C=N.NP/C=N/C(CBr)[SiH2]O
reaction energy: 2.5 ± 0.8 kcal/mol

reactant: NP[C@H]1NCN1[C@H](CBr)[SiH2]O
product: N[P-]C1NC[NH+]1C(CBr)[SiH2]O
reaction energy: 48.8 ± 0.8 kcal/mol

reactant: NP[C@H]1NCN1[C@H](CBr)[SiH2]O
product: C=N.NP/C=N\C(CBr)[SiH2]O
reaction energy: 5.4 ± 0.8 kcal/mol

reactant: NP[C@H]1NCN1[C@H](CBr)[SiH2]O
product: NCN(/C=P\N)C(CBr)[SiH2]O
reaction energy: -14.5 ± 0.8 kcal/mol

reactant: C[C@H]1NO[C@@H]2C[C@]12N=N
product: C[C@H]1N[C@]1(CC=O)N=N
reaction energy: -32.2 ± 0.6 kcal/mol

reactant: C[C@H]1NO[C@@H]2C[C@]12N=N
product: C[C@H]1[N-]O[C@@H]2C[C@]12N=[NH2+]
reaction energy: 35.9 ± 2.1 kcal/mol

reactant: C[C@H]1NO[C@@H]2C[C@]12N=N
product: C=C1ONC(C)/C1=N/N
reaction energy: -20.6 ± 0.6 kcal/mol

reactant: C[C@H]1NO[C@@H]2C[C@]12N=N
product: C=CNOC1C/C1=N/N
reaction energy: 26.8 ± 0.6 kcal/mol

reactant: C[C@H]1NO[C@@H]2C[C@]12N=N
product: CC(NO)C1(N=N)C=C1
reaction energy: 29.7 ± 0.6 kcal/mol

reactant: COC1=C(C)OCS1
product: CC1(C)OCSC1=O
reaction energy: -34.7 ± 0.6 kcal/mol

reactant: COC1=C(C)OCS1
product: COC(=S)C1(C)CO1
reaction energy: 3.4 ± 0.6 kcal/mol

reactant: COC1=C(C)OCS1
product: C=C=C(OC)SCO
reaction energy: 28.0 ± 0.6 kcal/mol

reactant: C[C@H]1C(=S)N(C)C[C@]1(C)C=O
product: CC1=C(S)N(C)CC1(C)C=O
reaction energy: 20.0 ± 0.8 kcal/mol

reactant: C[C@H]1C(=S)N(C)C[C@]1(C)C=O
product: C=O.CC1=C(C)C(=S)N(C)C1
reaction energy: 22.4 ± 0.8 kcal/mol

reactant: C[C@H]1C(=S)N(C)C[C@]1(C)C=O
product: CCC(=S)N(C)CC(C)=C=O
reaction energy: 25.1 ± 0.8 kcal/mol

reactant: C[C@H]1C(=S)N(C)C[C@]1(C)C=O
product: CC(=C=O)C(C)C(=S)N(C)C
reaction energy: 26.9 ± 0.8 kcal/mol

reactant: C[C@H]1C(=S)N(C)C[C@]1(C)C=O
product: C/N=C/[C@](C)(C=O)[C@@H](C)C=S
reaction energy: 34.6 ± 0.8 kcal/mol

reactant: FN1C[SiH2]CCN1Cl
product: C=NN(Cl)CC[SiH2]F
reaction energy: -72.3 ± 0.6 kcal/mol

reactant: FN1C[SiH2]CCN1Cl
product: FCN1[SiH2]CCN1Cl
reaction energy: -53.1 ± 0.6 kcal/mol

reactant: NC#CC1(O)N[SiH2]N=C1O
product: NC#CC1(O)N[SiH2]NC1=O
reaction energy: -13.8 ± 0.7 kcal/mol

reactant: NC#CC1(O)N[SiH2]N=C1O
product: NC#CC(=O)/C(O)=N\[SiH2]N
reaction energy: -5.2 ± 0.7 kcal/mol

reactant: NC#CC1(O)N[SiH2]N=C1O
product: NC=C=C(O)N[SiH2]N=C=O
reaction energy: -27.3 ± 0.7 kcal/mol

reactant: NC#CC1(O)N[SiH2]N=C1O
product: NC#CC1=N[SiH2]N=C1O.O
reaction energy: 9.4 ± 0.7 kcal/mol

reactant: NC#CC1(O)N[SiH2]N=C1O
product: C#CN.O=C1N[SiH2]N=C1O
reaction energy: -1.8 ± 0.7 kcal/mol